Lowest calculated barriers found (gas phase, no zero-point energy; reactants and products apart; closed-shell steps only)

reaction, barrier, reaction energy (kJ/mol)
FN1N=C[C@H]2S[C@H]2O1 -> O=CC([S-])C=[N+]=NF | 86 ± 9 | +29 ± 9
FN1N=C[C@H]2S[C@H]2O1 -> O=CS/C=C\N=N/F | 90 ± 2 | -205 ± 2
C=C(CC)CS.C[C@H](Cl)[C@@H]1NO1 -> CC[C@@H](CS)CN1O[C@@H]1[C@H](C)Cl | 227 ± 4 | -86 ± 4
CC(F)C(=N)CN -> C=CC(=N)CN.F | 255 ± 2 | +63 ± 2
CC(F)C(=N)CN -> C=N.CC(F)[C]N | 257 ± 2 | +235 ± 2
CC(F)C(=N)CN -> C/C(F)=C(\N)CN | 291 ± 2 | +22 ± 2
CC(F)C(=N)CN -> C[C@H]1N[C@@]1(F)CN | 312 ± 2 | +70 ± 2
CC(F)C(=N)CN -> CC(F)/C(N)=C\N | 357 ± 2 | +12 ± 2
CC(F)C(=N)CN -> CC(F)C#N.CN | 430 ± 2 | +59 ± 2
CC(F)C(=N)CN -> CCF.N#CCN | 445 ± 2 | +41 ± 2
C=CC#COC(=S)C#CC -> C=CC(=C=O)C(C)=C=C=S | 95 ± 3 | -169 ± 3